Calculated reactions and barriers (electronic energies, gas phase; relative to separate molecules; products apart, ions in contact; closed-shell steps only; from a machine-learned potential)

CS(=O)(=O)OCC[CH:1]=[CH2:2].[O+](=[CH2:3])[O-:4]>>CS(=O)(=O)OCC[CH:1]1[CH2:2][CH2:3]O[O:4]1
formed C1–O4, C2–C3
activation energy -1.6 ± 0.9 kcal/mol; energy change -67.0 ± 0.8 kcal/mol

C=CCCO[S:1](C)(=O)=[O:2].[O+](=[CH2:3])[O-:4]>>C=CCCO[S:1]1(C)(=O)[O:2][CH2:3]O[O:4]1
formed S1–O4, O2–C3
activation energy 11.3 ± 0.9 kcal/mol; energy change -7.2 ± 0.8 kcal/mol

C=CC[CH2:1][O:2]S(C)(=O)=[O:3].[O+](=[CH2:4])[O-:5]>>C=CC[CH2:1][O:5]O[CH2:4][O:3]S(C)(=O)=[O:2]
broken C1–O2; formed C1–O5, O3–C4
activation energy 20.7 ± 0.9 kcal/mol; energy change -51.0 ± 0.8 kcal/mol

COc1cc[c:1](COS(C)(=O)=O)[cH:2]c1.[O+](=[CH2:3])[O-:4]>>COC1=C[C@H:2]2[C@@:1](COS(C)(=O)=O)(C=C1)[O:4]O[CH2:3]2
formed C1–O4, C2–C3
activation energy 5.3 ± 1.2 kcal/mol; energy change -36.7 ± 1.2 kcal/mol

CS(=O)(=O)OCC[NH2:1].O[CH:3]=[O:2]>>CS(=O)(=O)OCC[NH:1][CH:3](O)[OH:2]
broken N1–H4; formed N1–C3, H4–O2
activation energy 36.0 ± 0.8 kcal/mol; energy change -0.9 ± 0.8 kcal/mol

NCCOS(=O)([CH3:1])=[O:2].O[CH:4]=[O:3]>>NCCOS(=O)(=[CH2:1])[O:2][CH:4](O)[OH:3]
broken C1–H5; formed O2–C4, H5–O3
activation energy 52.8 ± 0.8 kcal/mol; energy change 49.2 ± 0.8 kcal/mol

CS(=O)(=O)OC[S:1](C)=[O:2].[N+](#[CH:3])[O-:4]>>CS(=O)(=O)OC[S:1]1(C)[O:2][CH:3]=N[O:4]1
formed S1–O4, O2–C3
activation energy 20.4 ± 0.8 kcal/mol; energy change 0.1 ± 0.8 kcal/mol

CS(=O)CO[S:1](C)(=O)=[O:2].[N+](#[CH:3])[O-:4]>>CS(=O)CO[S:1]1(C)(=O)[O:2][CH:3]=N[O:4]1
formed S1–O4, O2–C3
activation energy 34.9 ± 0.8 kcal/mol; energy change 3.3 ± 0.8 kcal/mol

CS(=O)COS(=O)([CH3:1])=[O:2].[N+](#[CH:3])[O-:4]>>CS(=O)COS(=O)(=[CH2:1])[O:2]/[CH:3]=N\[OH:4]
broken C1–H5; formed O2–C3, H5–O4
activation energy 44.7 ± 0.9 kcal/mol; energy change 26.8 ± 0.8 kcal/mol

CS(=O)(=O)[O:2][CH3:1].N[NH2:3]>>CS(=O)([O-])=[O:2].N[NH2+:3][CH3:1]
broken C1–O2; formed C1–N3
activation energy 50.2 ± 0.6 kcal/mol; energy change -25.6 ± 0.6 kcal/mol

CO[S:1](C)(=O)=[O:2].N[NH2:3]>>CO[S:1](C)(=O)([OH:2])[NH:3]N
broken N3–H4; formed S1–N3, O2–H4
activation energy 54.3 ± 0.6 kcal/mol; energy change 38.6 ± 0.6 kcal/mol

C[O:1][S:2](C)(=O)=O.N[NH2:3]>>C[OH:1].C[S:2](=O)(=O)[NH:3]N
broken O1–S2, N3–H4; formed O1–H4, S2–N3
activation energy 55.4 ± 0.6 kcal/mol; energy change 0.4 ± 0.6 kcal/mol

COCO[S:1](C)(=O)=[O:2].N[NH2:3]>>COCO[S:1](C)(=O)([OH:2])[NH:3]N
broken N3–H4; formed S1–N3, O2–H4
activation energy 58.7 ± 0.7 kcal/mol; energy change 41.4 ± 0.7 kcal/mol

COCO[S:1](=O)(=O)[CH3:2].N[NH2:3]>>COCO[S:1](=O)(=O)[NH:3]N.[CH4:2]
broken S1–C2, N3–H4; formed S1–N3, C2–H4
activation energy 85.3 ± 2.1 kcal/mol; energy change -4.3 ± 0.7 kcal/mol